Lowest calculated barriers found (electronic energies, gas phase; products apart, ions in contact; closed-shell steps only; ±0.6 kcal/mol)

**C=C1CPC1SS**
* C=C(C=S=S)CP, energy change 6.2 kcal/mol, activation energy 45.1 kcal/mol
* C=C(C=S)CPS, energy change -10.0 kcal/mol, activation energy 54.0 kcal/mol
* C=C1CPSC1S, energy change -21.9 kcal/mol, activation energy 59.0 kcal/mol
* C[C@]12CP1[C@H]2SS, energy change -2.1 kcal/mol, activation energy 62.5 kcal/mol


**N/C=C1/C=NCC1**
* N=CC1=CCN=C1.[H][H], energy change 33.8 kcal/mol, activation energy 64.8 kcal/mol  (loss of hydrogen)
* N=CC1C=NCC1, energy change 5.3 kcal/mol, activation energy 70.8 kcal/mol  ([1,3] hydrogen shift)
* NCC1=CN=CC1, energy change 6.3 kcal/mol, activation energy 83.0 kcal/mol  ([1,5] hydrogen shift)


**C=C(N)C(C)(Br)NC**
* C=C(N)/C(C)=[NH+]\C.[Br-], energy change 5.3 kcal/mol, activation energy 16.4 kcal/mol  (dissociation)
* C/N=C(\C)C(C)(N)Br, energy change -3.5 kcal/mol, activation energy 41.1 kcal/mol
* C/C(N)=C(/C)NCBr, energy change 1.3 kcal/mol, activation energy 58.5 kcal/mol
* CNC(C)(Br)C(C)=N, energy change -4.3 kcal/mol, activation energy 68.9 kcal/mol  ([1,3] hydrogen shift)


**BN(C)C(C)O**
* C/C=[N+](\C)[BH2-]O, energy change -5.0 kcal/mol, activation energy 29.3 kcal/mol  ([1,3] shift of a group)
* C/C=[N+](/C)[BH2-]O, energy change -3.6 kcal/mol, activation energy 32.4 kcal/mol  ([1,3] shift of a group)
* BNC.CC=O, energy change 11.7 kcal/mol, activation energy 61.3 kcal/mol  (loss of acetaldehyde)
* BN(C)C=C.O, energy change 12.9 kcal/mol, activation energy 67.0 kcal/mol  (loss of water)
* BN(C)C=O.C, energy change -0.4 kcal/mol, activation energy 84.2 kcal/mol  (loss of methane)


**C[C@H]1[C@H](N)[C@]1(C)N**
* C[C-]([NH3+])C(C)C=N, energy change 47.9 kcal/mol, activation energy 49.7 kcal/mol


**C#CN(CC)N(C)C**
* C=C=NCC.C=NC, energy change -17.9 kcal/mol, activation energy 35.1 kcal/mol
* C=C.C=C=NN(C)C, energy change 6.3 kcal/mol, activation energy 48.6 kcal/mol  (loss of ethylene)


**N=C1CCNCC1=O**
* C=NCC(=O)C(=C)N, energy change 10.2 kcal/mol, activation energy 52.4 kcal/mol
* C=C(O)C(=N)CC=N, energy change 11.2 kcal/mol, activation energy 64.5 kcal/mol
* N=C1CCN2CC12O, energy change 13.9 kcal/mol, activation energy 64.9 kcal/mol
* N=C1CCNC=C1O, energy change -8.2 kcal/mol, activation energy 69.0 kcal/mol  ([1,3] hydrogen shift)
* C=NCCC(=N)C=O, energy change 13.9 kcal/mol, activation energy 87.3 kcal/mol
* CCNCC(=O)C#N, energy change 3.6 kcal/mol, activation energy 100.6 kcal/mol


**CC(C)/C(N)=C(/N=O)ON**
* CC(C)C(=N)/C(=N\O)ON, energy change -11.3 kcal/mol, activation energy 1.6 kcal/mol  ([1,5] hydrogen shift)